Isomers by computed energy, kcal/mol (gas phase, no zero-point energy; best shapes found)

CC1=CNBC1F  0
F[C@@H]1BN[C@H]2C[C@@H]12  9 ± 1
CC1=C(F)[BH2-][NH+]=C1  10 ± 1
B=NC/C(C)=C/F  21 ± 1

C/C=N\CCCC(=O)Br  0
CCN1CCC=C(Br)O1  43 ± 1
C=C/C=C(/Br)ONCC  59 ± 1

C/C=C(/CBr)SS/N=C\O  0
CC1C(O)N=S2SC12CBr  9 ± 2
C[C@@H](C(=S)CBr)[C@@H](O)N=S  26 ± 2

C=C1C[C@@H](C)N[C@@H]1F  0
C=C(C)C(F)/N=C/C  12 ± 1
C=CN1C(F)C1(C)C  29 ± 1

C=C=C(C)C1=NN(C)CC1  0
C#C/C(C)=C1/CCN(C)N1  16 ± 1
C=C=C(C)C1=CC[NH+](C)[N-]1  40 ± 1

CC(=O)C(C)Br  0
C=CC(C)(O)Br  12 ± 1
C=C(Br)C(C)O  16 ± 1
C[C@@H]1O[C@]1(C)Br  22 ± 1